Reactions found by calculation (gas phase, electronic energies; relative to separate molecules; from a machine-learned potential, ±0.02 eV)

CS(=O)([CH2:1]S)=[O:2].[CH:3]#[N:4] → CS(=O)(=[CH:1]S)[O:2][CH:3]=[NH:4] (addition): broken C1–H5; formed O2–C3, H5–N4; activation energy 2.28 eV   ΔE +1.62 eV

O=S(CS)([CH3:1])=[O:2].[CH:3]#[N:4] → O=S(CS)(=[CH2:1])[O:2][CH:3]=[NH:4] (addition): broken C1–H5; formed O2–C3, H5–N4; activation energy 2.45 eV   ΔE +1.80 eV